Calculated start, saddle point and product (electronic energies, gas phase; machine-learned potential, ±0.06 eV)

N=NC(=N)/C(F)=N/N → N#N.N=C/C(F)=N/N (loss of nitrogen)

Start (Å)
N -0.1 0.7 2.2
N 0.4 -0.3 1.7
C -0.3 -0.9 0.6
N -1.1 -1.9 0.8
C -0.1 -0.3 -0.7
F -0.8 -0.8 -1.7
N 0.7 0.7 -0.8
N 0.9 1.1 -2.1
H 0.5 1.0 2.9
H -1.1 -2.2 1.8
H 1.2 2.1 -2.1
H 0.1 1.0 -2.8

Saddle point (Å), 2.34 eV above the start
N 1.1 1.2 2.5
N 1.3 -0.0 2.6
C -0.8 -1.2 0.5
N -1.5 -2.2 0.6
C -0.5 -0.5 -0.8
F -1.0 -1.0 -1.9
N 0.2 0.6 -0.8
N 0.5 1.1 -2.0
H 1.9 1.8 2.3
H -1.6 -2.6 1.5
H 0.7 2.1 -1.9
H -0.2 0.9 -2.7

Product (Å), -2.41 eV from the start
N -0.4 -0.7 3.8
N -0.5 -1.6 4.4
C -0.2 -0.6 0.2
N -0.9 -1.7 0.2
C 0.1 0.1 -1.0
F -0.4 -0.4 -2.1
N 0.7 1.2 -0.9
N 1.0 1.8 -2.1
H 0.2 -0.2 1.1
H -1.0 -2.1 1.1
H 1.2 2.8 -2.0
H 0.4 1.6 -2.9

Changing bonds at start, saddle and product (Å; atoms numbered as listed): N1-H9 1.03, 1.05, 2.82; N2-C3 1.44, 3.17, 4.26; C3-H9 3.11, 4.43, 1.09